Calculated reactions (electronic energies, gas phase; relative to separate molecules; closed-shell steps only; from a machine-learned potential, ±4 kJ/mol)

# BN/C(C)=C/C.BrCCC1CN1

| product | barrier (kJ/mol) |
|---|---|
| BN[C@@](C)(CC)N1C[C@H]1CCBr | 235 |